Isomers by computed energy, kcal/mol (gas phase, electronic energies; best shapes found; machine-learned potential, ±0.6 kcal/mol)

| isomer | energy |
|---|---|
| CCC(=O)C#CCSC | 0.0 |
| C=C(C#CCSC)OC | 20.6 |
| COC(C)=C=C=CSC | 23.8 |